Easiest reactions found, calculated (electronic energies, gas phase; relative to separate molecules; from a machine-learned potential, ±0.8 kcal/mol)

product, barrier, reaction energy (kcal/mol)

**C=P.CC(=O)/C=C/c1ccc(Cl)cc1**
CC(=O)[C@@H]1C=C2C=CC(Cl)=C[C@@H]2PC1	16.4	-15.4
CC(=O)/C=C/C1=C[C@@H]2PC[C@H]1C=C2Cl	16.8	-10.7
C=PC(Cc1ccc(Cl)cc1)C(C)=O	26.2	-23.9

**C=CC(=O)CC(F)(F)F.C=P**
FC(F)(F)CC1=CCPCO1	8.2	-30.8
FC(F)(F)CC1=CCCPO1	10.7	-47.4
C=C/C(=C/C(F)(F)F)OPC	22.7	-23.5
C=PO/C(=C\C)CC(F)(F)F	28.5	-30.3
C=C=C(CC(F)(F)F)OPC	33.4	-11.1

**C=CC(=O)CC#CC.P**
CC#CCC(=O)CCP	37.0	-25.3
C=CC(=O)C/C=C(\C)P	50.1	-35.5
C=CC(=O)C/C(P)=C\C	51.2	-35.4